Reactions found by calculation (gas phase, no zero-point energy; products apart; closed-shell steps only; from a machine-learned potential)

c1c[c:2](CC(C2CCC2)[NH2:1])[cH:3]cn1 → C1=C[C@@H:2]2C[C@H](C3CCC3)[NH:1][C@H:3]2C=N1 (rearrangement): broken N1–H4; formed N1–C3, C2–H4; barrier 90.5 ± 1.0 kcal/mol, reaction energy +28.7 ± 0.9 kcal/mol

CN(C)C(N)[CH2:1][N+:2](=O)[O-:3] → CN(C)C(N)[CH2:1][O:3][N:2]=O ([1,2] shift of a group): broken C1–N2; formed C1–O3; barrier 66.1 ± 0.7 kcal/mol, reaction energy +3.4 ± 0.6 kcal/mol

CN(C)C(N)[CH2:1][N+](=O)[O-:2] → CN(C)C(N)/[CH:1]=[N+](\[O-])[OH:2] ([1,3] hydrogen shift): broken C1–H3; formed O2–H3; barrier 67.3 ± 0.6 kcal/mol, reaction energy +13.1 ± 0.6 kcal/mol

C[N:3](C)[CH:1](N)[CH2:2][N+:4](=O)[O-] → C[N:3](C)[N+:4](=O)[O-].N[CH:1]=[CH2:2] (fragmentation): broken C1–N3, C2–N4; formed N3–N4; barrier 84.0 ± 2.1 kcal/mol, reaction energy +27.6 ± 0.6 kcal/mol

CC(=[NH:1])[C@@H:2]1C[C@:3]1(C)[SH:4] → C/C([NH2:1])=[CH:2]\C[C:3](C)=[S:4] (rearrangement): broken C2–C3, S4–H5; formed N1–H5; barrier 23.0 ± 0.6 kcal/mol, reaction energy -7.2 ± 0.6 kcal/mol

CC(=N)[C@@H:1]1C[C@:2]1(C)[SH:3] → CC(=N)[CH2:1]C[C:2](C)=[S:3] (rearrangement): broken C1–C2, S3–H4; formed C1–H4; barrier 56.3 ± 0.6 kcal/mol, reaction energy -11.2 ± 0.6 kcal/mol

CC(=N)[C@@H]1[CH2:1][C@:2]1(C)[SH:3] → CC(=N)C([CH3:1])[C:2](C)=[S:3] (rearrangement): broken C1–C2, S3–H4; formed C1–H4; barrier 58.3 ± 0.6 kcal/mol, reaction energy -10.6 ± 0.6 kcal/mol

CC(=[NH:1])[C@@H:2]1C[C@]1(C)S → C/C([NH2:1])=[C:2]1\CC1(C)S ([1,3] hydrogen shift): broken C2–H3; formed N1–H3; barrier 65.9 ± 0.6 kcal/mol, reaction energy +11.1 ± 0.6 kcal/mol

CC(=N)[C@@H]1C[C@:1]1([CH3:2])[SH:3] → CC(=N)C1C[C:1]1=[CH2:2].[SH2:3] (loss of hydrogen sulfide): broken C1–S3, C2–H4; formed S3–H4; barrier 81.0 ± 0.6 kcal/mol, reaction energy +32.0 ± 0.6 kcal/mol

CC/[C:1](C)=C1\[NH:2][O:3]1 → CC[C:1]1(C)C(=[O:3])[NH:2]1 ([1,3] shift of a group): broken N2–O3; formed C1–N2; barrier 11.8 ± 2.2 kcal/mol, reaction energy -46.4 ± 0.5 kcal/mol

CC/[C:1](C)=[C:2]1/O[NH:3]1 → CC[C@@:1]1(C)[C@H:2]2O[N:3]12 (rearrangement): broken N3–H4; formed C1–N3, C2–H4; barrier 68.4 ± 0.5 kcal/mol, reaction energy +10.4 ± 0.5 kcal/mol